Easiest reactions found, calculated (gas phase, electronic energies; reactants and products apart; closed-shell steps only)

Reactions of C#N.Sc1ccc[nH]1
→ N=CC1C=CNC1=S: barrier 23.6 ± 0.6 kcal/mol   reaction energy -4.2 ± 0.6 kcal/mol  (addition)
→ S[C@]12C=C[C@H](N=C1)N2: barrier 36.9 ± 0.6 kcal/mol   reaction energy 23.1 ± 0.6 kcal/mol  ([4+2] cycloaddition)
→ S[C@]12C=C[C@H](C=N1)N2: barrier 37.0 ± 0.6 kcal/mol   reaction energy 23.3 ± 0.6 kcal/mol  ([4+2] cycloaddition)
→ N#C[C@H]1C=C[C@H](S)N1: barrier 47.0 ± 0.6 kcal/mol   reaction energy 1.5 ± 0.6 kcal/mol  (addition)
→ N=CC1C=CN=C1S: barrier 48.0 ± 0.6 kcal/mol   reaction energy 5.3 ± 0.6 kcal/mol  (addition)
→ N=CC1C=NC(S)=C1: barrier 48.3 ± 0.6 kcal/mol   reaction energy 8.1 ± 0.6 kcal/mol  (addition)
→ N=Cn1cccc1S: barrier 68.3 ± 0.6 kcal/mol   reaction energy -8.7 ± 0.6 kcal/mol  (addition)

Reactions of C[SiH](O)SN.O=C1CC=CP1
→ C[Si@H](O)SN[C@@]1(O)CC=CP1: barrier 33.8 ± 0.8 kcal/mol   reaction energy -9.7 ± 0.8 kcal/mol  (addition)
→ C[Si@H](O)SN[C@H]1CPC(=O)C1: barrier 49.6 ± 0.8 kcal/mol   reaction energy -17.8 ± 0.8 kcal/mol  (addition)

Reactions of O=C(COC(F)(F)F)SCCF
→ FCCOC(=S)COC(F)(F)F: barrier 61.7 ± 0.8 kcal/mol   reaction energy 13.9 ± 0.8 kcal/mol  ([1,3] shift of a group)
→ C=CF.OC(=S)COC(F)(F)F: barrier 62.5 ± 0.8 kcal/mol   reaction energy 28.3 ± 0.8 kcal/mol
→ C=CSC(=O)COC(F)(F)F.F: barrier 65.9 ± 0.8 kcal/mol   reaction energy 13.2 ± 0.8 kcal/mol  (loss of hydrogen fluoride)
→ FCCS.O=C=COC(F)(F)F: barrier 68.6 ± 0.8 kcal/mol   reaction energy 47.2 ± 0.8 kcal/mol
→ O/C(=C\OC(F)(F)F)SCCF: barrier 77.3 ± 0.8 kcal/mol   reaction energy 17.2 ± 0.8 kcal/mol  ([1,3] hydrogen shift)
→ C=CF.O=C(S)COC(F)(F)F: barrier 81.3 ± 0.9 kcal/mol   reaction energy 25.3 ± 0.8 kcal/mol

Reactions of CCN(C)C(O)CN
→ CCNC.NCC=O: barrier 34.3 ± 0.6 kcal/mol   reaction energy 13.4 ± 0.6 kcal/mol
→ CCN(C)[C-](O)C[NH3+]: barrier 73.7 ± 0.6 kcal/mol   reaction energy 68.8 ± 0.6 kcal/mol  ([1,3] hydrogen shift)
→ CC/N=C/CN.CO: barrier 97.9 ± 0.6 kcal/mol   reaction energy 17.4 ± 0.6 kcal/mol  (loss of methanol)

Reactions of OCCc1ccc[nH]1.[SiH4]
→ OCC[C@H]1C=C[C@H]([SiH3])N1: barrier 39.5 ± 0.6 kcal/mol   reaction energy 4.0 ± 0.6 kcal/mol  (addition)
→ OCCC1([SiH3])C=CCN1: barrier 39.9 ± 0.6 kcal/mol   reaction energy 1.4 ± 0.6 kcal/mol  (addition)
→ OCCc1cccn1[SiH3].[H][H]: barrier 57.3 ± 0.6 kcal/mol   reaction energy -6.2 ± 0.6 kcal/mol

Reactions of O=C(COc1ccccc1)SCCCl
→ C=CSC(=O)COc1ccccc1.Cl: barrier 62.4 ± 1.0 kcal/mol   reaction energy 19.8 ± 1.0 kcal/mol  (loss of hydrogen chloride)
→ O=CCOc1ccccc1.S=CCCl: barrier 120.8 ± 1.0 kcal/mol   reaction energy 38.0 ± 1.0 kcal/mol

Reactions of N.O=C(O)c1ccc[nH]1
→ NC(=O)c1ccc[nH]1.O: barrier 45.5 ± 0.7 kcal/mol   reaction energy -0.7 ± 0.6 kcal/mol
→ NC1CC=C(C(=O)O)N1: barrier 68.8 ± 0.6 kcal/mol   reaction energy 9.9 ± 0.6 kcal/mol  (addition)
→ NC1(C(=O)O)C=CCN1: barrier 77.2 ± 0.6 kcal/mol   reaction energy 16.3 ± 0.6 kcal/mol  (addition)

Reactions of CC(=O)SCCF
→ C=CF.CC(O)=S: barrier 60.2 ± 0.5 kcal/mol   reaction energy 27.4 ± 0.5 kcal/mol
→ C=CSC(C)=O.F: barrier 62.3 ± 0.5 kcal/mol   reaction energy 13.2 ± 0.5 kcal/mol  (loss of hydrogen fluoride)
→ CC(=S)OCCF: barrier 62.7 ± 0.5 kcal/mol   reaction energy 13.2 ± 0.5 kcal/mol  ([1,3] shift of a group)
→ C=C=O.FCCS: barrier 69.1 ± 0.5 kcal/mol   reaction energy 35.0 ± 0.5 kcal/mol  (loss of ketene)
→ C=C(O)SCCF: barrier 70.5 ± 0.5 kcal/mol   reaction energy 21.3 ± 0.5 kcal/mol  ([1,3] hydrogen shift)
→ C=CF.CC(=O)S: barrier 81.6 ± 0.6 kcal/mol   reaction energy 25.5 ± 0.5 kcal/mol
→ CC(=O)SC(C)F: barrier 92.8 ± 0.5 kcal/mol   reaction energy -1.1 ± 0.5 kcal/mol

Reactions of NCc1ccc[nH]1.O=CO
→ NCC1=CCC(OC=O)N1: barrier 29.7 ± 0.7 kcal/mol   reaction energy 3.7 ± 0.7 kcal/mol  (addition)
→ NC[C@]12C=C[C@H](N1)[C@@H](O)O2: barrier 37.8 ± 0.7 kcal/mol   reaction energy 25.4 ± 0.7 kcal/mol  ([4+2] cycloaddition)
→ NCC1=NC=CC1C(O)O: barrier 46.8 ± 0.7 kcal/mol   reaction energy 11.7 ± 0.7 kcal/mol  (addition)
→ NCC1(C(=O)O)C=CCN1: barrier 52.1 ± 0.7 kcal/mol   reaction energy -1.4 ± 0.7 kcal/mol  (addition)

Reactions of O=C(CC1CO1)SCCCl
→ O=C(/C=C/CO)SCCCl: barrier 54.8 ± 0.7 kcal/mol   reaction energy -11.8 ± 0.7 kcal/mol
→ C=CCl.OC(=S)CC1CO1: barrier 57.8 ± 0.7 kcal/mol   reaction energy 29.8 ± 0.7 kcal/mol
→ CC(=O)CC(=O)SCCCl: barrier 61.4 ± 2.1 kcal/mol   reaction energy -28.1 ± 0.7 kcal/mol
→ O=CCCC(=O)SCCCl: barrier 62.3 ± 2.1 kcal/mol   reaction energy -24.5 ± 0.7 kcal/mol
→ C=CSC(=O)CC1CO1.Cl: barrier 63.4 ± 0.7 kcal/mol   reaction energy 19.7 ± 0.7 kcal/mol  (loss of hydrogen chloride)
→ O=C=CC1CO1.SCCCl: barrier 68.9 ± 0.7 kcal/mol   reaction energy 35.5 ± 0.7 kcal/mol
→ O/C(=C/C1CO1)SCCCl: barrier 69.9 ± 0.7 kcal/mol   reaction energy 20.2 ± 0.7 kcal/mol  ([1,3] hydrogen shift)

Reactions of P.c1c[nH]c(C2CCC2)c1
→ PC1(C2CCC2)C=CCN1: barrier 42.4 ± 0.7 kcal/mol   reaction energy 5.0 ± 0.7 kcal/mol  (addition)
→ PC1C=C(C2CCC2)NC1: barrier 47.4 ± 0.7 kcal/mol   reaction energy -0.4 ± 0.7 kcal/mol  (addition)

Reactions of C=[N+]=[N-].COc1ccc[nH]1
→ COC1=C[C@H]2N=NC[C@H]2N1: barrier 23.9 ± 0.7 kcal/mol   reaction energy -19.9 ± 0.7 kcal/mol  ([3+2] cycloaddition)
→ CO[C@]12CN=N[C@H]1C=CN2: barrier 27.2 ± 0.7 kcal/mol   reaction energy -17.7 ± 0.7 kcal/mol  ([3+2] cycloaddition)
→ CO[C@]12N=NC[C@H]1C=CN2: barrier 27.5 ± 0.7 kcal/mol   reaction energy -21.5 ± 0.7 kcal/mol  ([3+2] cycloaddition)
→ C=NNC1C=CC(OC)=N1: barrier 46.8 ± 0.7 kcal/mol   reaction energy -13.7 ± 0.7 kcal/mol  (addition)